Loss of acetylene: 7 computed examples (gas phase, no zero-point energy; reactants and products apart; closed-shell steps only; ±0.7 kcal/mol)

(reaction energy, barrier; kcal/mol)
C#CCN.Cl>>C#C.C=N.Cl  +25  37
C=CC(C)(C)C#CC(C)[SiH3]>>C#C.CC(C)=C=CC(C)[SiH3]  +38  70
C=CC(C=O)(C=O)CC>>C#C.CC/C(C=O)=C\O  +36  69
C#CC(N)(O)C(=C)S>>C#C.C=C(S)C(N)=O  -5  58
C=CCC(=O)CCC(=O)C#N>>C#C.C=C(O)CCC(=O)C#N  +50  75
C#CC(=O)O.c1c[nH]cn1>>C#C.O=C=O.c1c[nH]cn1  -9  28
C=CCC(=O)CCC(=O)[SiH3]>>C#C.C=C(O)CCC(=O)[SiH3]  +49  75